Calculated reaction energies (electronic energies, gas phase; reactants and products apart; closed-shell steps only; ±0.5 kcal/mol)

From C#CC1CCN(O)C(S)=C1C
  C=C1[C@@H]2CCN(O)C(=S)[C@]12C   ΔE = -19 kcal/mol
  C#CC1=C(C)C(S)=NCC1.O   ΔE = -33 kcal/mol  (loss of water)
From C=COC(C=C)CC(C)=O
  CC(=O)C/C=C/CCC=O   ΔE = -17 kcal/mol  ([3,3] sigmatropic shift)
  CC(=O)C/C=C\CCC=O   ΔE = -17 kcal/mol  ([3,3] sigmatropic shift)
  C=C/C=C\C(C)=O.CC=O   ΔE = 3 kcal/mol  (loss of acetaldehyde)
  C/C=C/CC(C)=O.C=C=O   ΔE = 4 kcal/mol  (loss of ketene)
  C/C=C\CC(C)=O.C=C=O   ΔE = 5 kcal/mol  (loss of ketene)
  C=CO/C=C/COC(=C)C   ΔE = 19 kcal/mol  ([3,3] sigmatropic shift)
  C=CO[C@@H]1CC(=C)O[C@H]1C   ΔE = 0 kcal/mol
  C=C=CCC(C)=O.CC=O   ΔE = 18 kcal/mol  (loss of acetaldehyde)
  C=CC1CC(=C)OCCO1   ΔE = 7 kcal/mol
  C=COC1=CCC(C)(O)C1   ΔE = -7 kcal/mol
  C=COC(C=C)/C=C(\C)O   ΔE = 13 kcal/mol  ([1,3] hydrogen shift)
  CC(=O)CC1=CCCCO1   ΔE = -25 kcal/mol
  C=COC1C=C(C)OCC1   ΔE = -5 kcal/mol
  C=CO[C@@H]1C=C(C)O[C@@H]1C   ΔE = -4 kcal/mol
  C#C.C=CC(O)CC(C)=O   ΔE = 31 kcal/mol  (loss of acetylene)
From C=COC/C=C\S
  C=CC=S.C=CO   ΔE = 11 kcal/mol
  C=CC(S)CC=O   ΔE = -15 kcal/mol  ([3,3] sigmatropic shift)
  S=CC1CCOC1   ΔE = -15 kcal/mol
  C=C=O.C=CCS   ΔE = 6 kcal/mol  (loss of ketene)
  C=C=CS.CC=O   ΔE = 18 kcal/mol  (loss of acetaldehyde)
  C1=CSCCOC1   ΔE = -14 kcal/mol
From C=COC(C=C)COC
  COC/C=C/CCC=O   ΔE = -17 kcal/mol  ([3,3] sigmatropic shift)
  C=C/C=C/OC.CC=O   ΔE = -3 kcal/mol  (loss of acetaldehyde)
  C=C/C=C\OC.CC=O   ΔE = -1 kcal/mol  (loss of acetaldehyde)
  C/C=C/COC.C=C=O   ΔE = 3 kcal/mol  (loss of ketene)
  C=C[C-](COC)/[O+]=C\C   ΔE = 39 kcal/mol  ([1,4] hydrogen shift)
  C=C=CCOC.CC=O   ΔE = 17 kcal/mol  (loss of acetaldehyde)
  COCC1=CCCCO1   ΔE = -24 kcal/mol
From C=COC(C=C)c1ccncc1
  O=CCC/C=C/c1ccncc1   ΔE = -21 kcal/mol  ([3,3] sigmatropic shift)
  O=CCC/C=C\c1ccncc1   ΔE = -19 kcal/mol  ([3,3] sigmatropic shift)
  C=C/C=C1\C=CN=CC1CC=O   ΔE = 6 kcal/mol  ([3,3] sigmatropic shift)
  C=C/C=C1/C=CN=CC1CC=O   ΔE = 7 kcal/mol  ([3,3] sigmatropic shift)
  C=C[C-](/[O+]=C\C)c1ccncc1   ΔE = 33 kcal/mol  ([1,4] hydrogen shift)
  C1=C(c2ccncc2)OCCC1   ΔE = -28 kcal/mol
  C=COC1(c2ccncc2)CC1   ΔE = 3 kcal/mol
  C=C.C=CC(=O)c1ccncc1   ΔE = 3 kcal/mol  (loss of ethylene)
  C=CO[C@@H]1C2=C[C@H]3C[C@@H]1[C@@H]2C=N3   ΔE = 55 kcal/mol
  C=CO/C(C=C)=C1\C=CN=CC1   ΔE = 22 kcal/mol  ([1,3] hydrogen shift)
From CC(N)(N)C=O.S=C1CNN1S
  CC(N)(N)COSC1=CNN1S   ΔE = 16 kcal/mol  (addition)
From C=COBOC.N=C1CSC1
  COBOC(C)NC1=CSC1   ΔE = -16 kcal/mol  (addition)
  COBOCCNC1=CSC1   ΔE = -12 kcal/mol  (addition)
  COBOCCN=C1CSC1   ΔE = -20 kcal/mol  (addition)
  COBOC1CSCC(=N)C1   ΔE = -43 kcal/mol
From C=C1[C@@H](C)C[C@@H]1S
  C[C@H]1C[C@@H]2S[C@@]21C   ΔE = -4 kcal/mol
  CC1CC=C1CS   ΔE = 3 kcal/mol  ([1,3] shift of a group)